Calculated start, saddle point and product (gas phase, electronic energies; machine-learned potential, ±0.7 kcal/mol)

CCC(C)(C=O)PN(C)O → CCC(C)(C=O)[PH](O)=NC ([1,2] shift of a group)

Start (Å)
C -1.72 -0.13 1.53
C -1.49 -1.13 0.40
C -0.14 -1.06 -0.34
C -0.16 -2.06 -1.50
C 0.99 -1.38 0.60
O 1.84 -2.21 0.38
P 0.05 0.61 -1.15
N 0.77 1.61 0.05
C 0.74 3.03 -0.29
O 2.14 1.25 0.29
H -1.01 -0.26 2.35
H -1.62 0.90 1.18
H -2.72 -0.25 1.94
H -2.28 -1.00 -0.35
H -1.61 -2.15 0.79
H 0.81 -2.13 -1.98
H -0.42 -3.05 -1.13
H -0.90 -1.76 -2.25
H 0.98 -0.83 1.55
H 1.20 0.28 -1.90
H -0.28 3.30 -0.54
H 1.06 3.61 0.58
H 1.40 3.27 -1.12
H 2.20 1.20 1.25

Saddle point (Å), 44 kcal/mol above the start
C -1.69 -0.34 1.71
C -1.50 -1.14 0.43
C -0.13 -1.02 -0.27
C -0.05 -2.01 -1.43
C 0.99 -1.31 0.74
O 1.71 -2.27 0.64
P 0.09 0.62 -1.02
N 0.15 1.84 -0.02
C 0.52 3.16 -0.49
O 2.16 1.00 0.10
H -1.05 -0.71 2.51
H -1.47 0.71 1.56
H -2.72 -0.43 2.05
H -2.27 -0.86 -0.30
H -1.65 -2.20 0.63
H 0.91 -1.95 -1.95
H -0.15 -3.02 -1.05
H -0.86 -1.83 -2.14
H 1.04 -0.63 1.60
H 1.12 0.56 -1.97
H -0.38 3.70 -0.78
H 0.98 3.69 0.34
H 1.23 3.14 -1.32
H 2.86 0.96 0.77

Product (Å), -48 kcal/mol from the start
C -1.94 -0.32 1.40
C -1.42 -1.03 0.16
C 0.11 -0.99 -0.10
C 0.49 -2.09 -1.09
C 0.91 -1.12 1.19
O 1.83 -1.89 1.32
P 0.55 0.62 -0.81
N 0.38 1.72 0.24
C 0.47 3.15 0.00
O 1.98 0.45 -1.53
H -1.64 -0.83 2.31
H -1.58 0.71 1.45
H -3.03 -0.31 1.38
H -1.91 -0.63 -0.73
H -1.70 -2.09 0.20
H 1.56 -2.10 -1.29
H 0.22 -3.06 -0.67
H -0.04 -1.96 -2.03
H 0.61 -0.45 2.00
H -0.19 0.65 -2.01
H -0.50 3.62 0.16
H 1.16 3.60 0.71
H 0.81 3.42 -1.00
H 2.70 0.58 -0.91

Changing bonds at start, saddle and product (Å; atoms numbered as listed): N8–O10 1.44, 2.17, 2.71; P7–O10 2.62, 2.38, 1.61


ONC1CC=C(Cl)C1 → Cl[C@@]12CC[C@@H](C1)NO2

Start (Å)
O -0.79 2.06 -0.44
N -1.01 0.91 -1.26
C -0.39 -0.24 -0.61
C 1.15 -0.17 -0.66
C 1.58 -0.83 0.62
C 0.54 -0.98 1.44
Cl 0.61 -1.62 3.03
C -0.75 -0.46 0.88
H -0.39 2.68 -1.05
H -2.02 0.78 -1.21
H -0.72 -1.10 -1.19
H 1.54 -0.66 -1.55
H 1.48 0.87 -0.69
H 2.60 -1.10 0.85
H -1.03 0.47 1.36
H -1.57 -1.17 1.01

Saddle point (Å), 56 kcal/mol above the start
O -0.30 1.85 0.34
N -0.80 1.27 -0.77
C -0.58 -0.15 -0.80
C 0.94 -0.39 -0.92
C 1.39 -0.02 0.48
C 0.34 -0.45 1.34
Cl 0.39 -0.38 3.03
C -0.87 -0.81 0.58
H 0.97 1.16 0.47
H -1.73 1.61 -0.98
H -1.16 -0.57 -1.62
H 1.14 -1.44 -1.16
H 1.38 0.24 -1.69
H 2.43 -0.08 0.79
H -1.80 -0.51 1.06
H -0.90 -1.89 0.39

Product (Å), -5 kcal/mol from the start
O -0.49 1.45 0.71
N -1.01 1.18 -0.64
C -0.61 -0.22 -0.87
C 0.91 -0.21 -1.05
C 1.42 0.07 0.39
C 0.10 0.22 1.14
Cl 0.22 0.26 2.89
C -0.79 -0.84 0.52
H 2.00 0.99 0.48
H -2.02 1.20 -0.48
H -1.18 -0.63 -1.69
H 1.26 -1.18 -1.41
H 1.21 0.56 -1.75
H 2.00 -0.76 0.80
H -1.81 -0.81 0.89
H -0.36 -1.84 0.61

Bond lengths, start to saddle to product (Å; atoms in order): O1–H9 0.96, 1.44, 2.55; O1–C6 3.81, 2.59, 1.43; C5–H9 4.35, 1.25, 1.09